Loss of hydrogen bromide: 6 computed examples (electronic energies, gas phase; products apart; closed-shell steps only; machine-learned potential)

reaction energy, barrier in kcal/mol
- CC1(Br)CN=NCO1 → Br.C=C1CN=NCO1: 23.9 ± 0.6, 33.1 ± 0.6
- C[C@H]1OC[C@](C)(Br)C(=N)SS1 → Br.C=C1COC(C)SSC1=N: 16.7 ± 0.8, 49.7 ± 2.1
- FC(CBr)c1ccccc1 → Br.C=C(F)c1ccccc1: 16.8 ± 0.7, 63.0 ± 0.7
- C=C1CC(Br)CS1 → Br.C=C1CC=CS1: 20.2 ± 0.5, 56.9 ± 0.5
- COC1(Br)CC=CC1 → Br.COC1=CC=CC1: 16.3 ± 0.6, 30.8 ± 0.6
- C=C1CC(Br)(OC)C1 → Br.C=C1C=C(OC)C1: 19.2 ± 0.6, 35.0 ± 0.6